Substitution at carbon: 10 computed examples (gas phase, electronic energies; relative to the pair in contact; products in contact; closed-shell steps only; from a machine-learned potential)

barrier, reaction energy in eV
NCCCCl.[F-] | NCCF.[CH2-]Cl | 2.86 ± 0.02 | 2.23 ± 0.02
OB(O)CCCl.[N-]=[N+]=[N-] | [Cl-].[N-]=[N+]=NCCB(O)O | 1.11 ± 0.03 | -0.24 ± 0.03
Nc1ccc(CCCl)cc1.[N-]=[N+]=[N-] | [Cl-].[N-]=[N+]=NCCc1ccc(N)cc1 | 0.96 ± 0.04 | -0.31 ± 0.04
CC(Cl)C(=O)O.O=N[O-] | CC(ON=O)C(=O)O.[Cl-] | 1.05 ± 0.03 | -0.57 ± 0.03
ClCCc1ccncc1.[F-] | C=C1C=C[N-]C=C1.FCCl | 3.66 ± 0.03 | 1.37 ± 0.03
FCCCCl.[C-]#N | N#CCCCCl.[F-] | 2.86 ± 0.02 | -0.75 ± 0.02
ClCCc1ccncc1.[F-] | FCc1ccncc1.[CH2-]Cl | 3.87 ± 0.03 | 2.34 ± 0.03
CC(C)(C)CCCl.[OH-] | CC(C)(O)CCCl.[CH3-] | 3.31 ± 0.03 | 1.84 ± 0.02
CCCl.[F-] | CF.[CH2-]Cl | 4.00 ± 0.01 | 2.33 ± 0.01
C[S-].N#CCCCCl | CSCCCC#N.[Cl-] | 0.46 ± 0.02 | -1.13 ± 0.03